Isomers by computed energy, kcal/mol (gas phase, no zero-point energy; best shapes found; ±0.6 kcal/mol)

O=CC(ON=O)C(F)F  0.0
O=CC(C(F)F)[N+](=O)[O-]  2.2
O=NO[C@@H]1O[C@@H]1C(F)F  15.7
O=[N+]([O-])[C@@H]1O[C@@H]1C(F)F  20.6
[O-][N+]1=COC(C(F)F)O1  21.1
[O-][N+]([O-])=C/[O+]=C/C(F)F  58.6

C=N[C@@H]1C[C@@H](C)CS1  0.0
C=N[C@@H]1C[C@H](C)CS1  0.3
CC1C=CN(C)SC1  12.0
C/N=C\CC(C)C=S  19.4